Easiest reactions found, calculated (gas phase, electronic energies; reactants and products apart; closed-shell steps only; from a machine-learned potential, ±3 kJ/mol)

# C=C(C)C(C=N)=C(C)C
1. C=C(C)C(=CN)C(=C)C; activation energy 128 kJ/mol, reaction energy -5 kJ/mol

# C=C(O)CC=N.NOC(O)S
1. C[C@@](O)(CC=N)S[C@H](O)ON; activation energy 166 kJ/mol, reaction energy -84 kJ/mol
2. C[C@@](O)(CC=N)O[C@@H](S)ON; activation energy 186 kJ/mol, reaction energy -77 kJ/mol
3. N=CC[C@@H](O)CO[C@H](S)ON; activation energy 288 kJ/mol, reaction energy -40 kJ/mol

# C/N=C(\CO)CNC
1. C=NC(=C)CNC.O; activation energy 305 kJ/mol, reaction energy 52 kJ/mol
2. C/N=C/CNC.C=O; activation energy 395 kJ/mol, reaction energy 85 kJ/mol